Calculated reactions, lowest barriers found (electronic energies, gas phase; reactants and products apart)

Reactant: C=C1CC12CN2.P/C=C/CC=S
Product: P=C[C@H](CC=S)C[C@@H]1C[C@]12CN2
Barrier: 22.2 ± 0.8 kcal/mol
Reaction energy: -35.4 ± 0.8 kcal/mol

Reactant: C=C1CC12CN2.P/C=C/CC=S
Product: P[C@H](CCC=S)CC1=C[C@]12CN2
Barrier: 42.8 ± 0.8 kcal/mol
Reaction energy: -13.3 ± 0.8 kcal/mol

* * *

Reactant: CC/C(=C\C(=O)O)C(C)Cl
Product: C/C=C(\C=C(O)O)C(C)Cl
Barrier: 43.0 ± 0.7 kcal/mol
Reaction energy: 21.3 ± 0.7 kcal/mol

Reactant: CC/C(=C\C(=O)O)C(C)Cl
Product: C/C=C(\C=C=O)C(C)Cl.O
Barrier: 67.2 ± 0.7 kcal/mol
Reaction energy: 34.6 ± 0.7 kcal/mol

Reactant: CC/C(=C\C(=O)O)C(C)Cl
Product: CC[C@]1(C=C(O)O)C[C@@H]1Cl
Barrier: 67.4 ± 0.7 kcal/mol
Reaction energy: 34.2 ± 0.7 kcal/mol

Reactant: CC/C(=C\C(=O)O)C(C)Cl
Product: C=C(CC)C(C)Cl.O=C=O
Barrier: 68.4 ± 0.7 kcal/mol
Reaction energy: -3.2 ± 0.7 kcal/mol

Reactant: CC/C(=C\C(=O)O)C(C)Cl
Product: C[C@H]1OC(O)=C[C@H]1[C@H](C)Cl
Barrier: 71.8 ± 0.7 kcal/mol
Reaction energy: 15.9 ± 0.7 kcal/mol

Reactant: CC/C(=C\C(=O)O)C(C)Cl
Product: C=C.CC(Cl)/C=C/C(=O)O
Barrier: 78.5 ± 2.1 kcal/mol
Reaction energy: 27.6 ± 0.7 kcal/mol

Reactant: CC/C(=C\C(=O)O)C(C)Cl
Product: C=C(/C=C(/O)OC)C(C)Cl
Barrier: 85.5 ± 2.1 kcal/mol
Reaction energy: 37.3 ± 0.7 kcal/mol

* * *

Reactant: NCC=O.[CH2-][S+](C)C
Product: CNCC=O.CSC
Barrier: 37.9 ± 0.6 kcal/mol
Reaction energy: -45.1 ± 0.6 kcal/mol

* * *

Reactant: CC1=C(N)NCCO1
Product: C=C.CC(=O)C(=N)N
Barrier: 52.6 ± 0.6 kcal/mol
Reaction energy: 6.4 ± 0.6 kcal/mol

Reactant: CC1=C(N)NCCO1
Product: CC1=C([NH3+])[N-]CCO1
Barrier: 57.3 ± 0.6 kcal/mol
Reaction energy: 48.7 ± 0.6 kcal/mol

Reactant: CC1=C(N)NCCO1
Product: CC1=C([NH-])[NH2+]CCO1
Barrier: 58.3 ± 0.6 kcal/mol
Reaction energy: 46.7 ± 0.6 kcal/mol

Reactant: CC1=C(N)NCCO1
Product: C=C1OCCNC1=N.[H][H]
Barrier: 67.7 ± 0.6 kcal/mol
Reaction energy: 27.8 ± 0.6 kcal/mol

Reactant: CC1=C(N)NCCO1
Product: C=COC(C)C(=N)N
Barrier: 74.6 ± 0.6 kcal/mol
Reaction energy: 2.3 ± 0.6 kcal/mol

Reactant: CC1=C(N)NCCO1
Product: CC1=C(N)[NH2+]C[CH-]O1
Barrier: 80.5 ± 0.6 kcal/mol
Reaction energy: 70.3 ± 0.6 kcal/mol

Reactant: CC1=C(N)NCCO1
Product: C=C1OCCN=C1N.[H][H]
Barrier: 87.5 ± 0.6 kcal/mol
Reaction energy: 23.2 ± 0.6 kcal/mol

* * *

Reactant: C=C1PC=C1Br
Product: C=C1P2CC12Br
Barrier: 49.1 ± 2.0 kcal/mol
Reaction energy: 10.2 ± 0.4 kcal/mol

Reactant: C=C1PC=C1Br
Product: CC1=PC=C1Br
Barrier: 61.6 ± 0.5 kcal/mol
Reaction energy: 18.3 ± 0.5 kcal/mol

Reactant: C=C1PC=C1Br
Product: C=C1C2=[PH]1C2Br
Barrier: 70.7 ± 0.5 kcal/mol
Reaction energy: 50.0 ± 0.4 kcal/mol

Reactant: C=C1PC=C1Br
Product: Br.C=C1C2=C=[PH]12
Barrier: 76.6 ± 0.4 kcal/mol
Reaction energy: 72.4 ± 0.5 kcal/mol

* * *

Reactant: COC=N.C[C@]1(P)C[C@H]1F
Product: CO[C@H](N)P[C@@]1(C)C[C@H]1F
Barrier: 45.2 ± 0.7 kcal/mol
Reaction energy: -9.9 ± 0.7 kcal/mol

Reactant: COC=N.C[C@]1(P)C[C@H]1F
Product: CO.C[C@]1(PC=N)C[C@H]1F
Barrier: 72.3 ± 0.7 kcal/mol
Reaction energy: 6.4 ± 0.7 kcal/mol

* * *

Reactant: C[Si@@H]1[C@H]2CC[C@@H]1SS2
Product: C[Si@H]1C=CC[C@H]1SS
Barrier: 47.3 ± 2.1 kcal/mol
Reaction energy: 6.8 ± 0.6 kcal/mol

Reactant: C[Si@@H]1[C@H]2CC[C@@H]1SS2
Product: C=[SiH]C1CCCSS1
Barrier: 89.8 ± 0.6 kcal/mol
Reaction energy: 35.8 ± 0.6 kcal/mol

* * *

Reactant: C=C(C[C@H](Cl)C[C@@H](N)O)NS
Product: C=C(CC(Cl)CC=O)NS.N
Barrier: 42.2 ± 0.8 kcal/mol
Reaction energy: 12.6 ± 0.8 kcal/mol

Reactant: C=C(C[C@H](Cl)C[C@@H](N)O)NS
Product: C=C(CC(Cl)CC=N)NS.O
Barrier: 52.8 ± 0.8 kcal/mol
Reaction energy: 14.9 ± 0.8 kcal/mol

Reactant: C=C(C[C@H](Cl)C[C@@H](N)O)NS
Product: C/C(C[C@H](Cl)C[C@@H](N)O)=N/S
Barrier: 59.2 ± 0.8 kcal/mol
Reaction energy: -7.3 ± 0.8 kcal/mol

Reactant: C=C(C[C@H](Cl)C[C@@H](N)O)NS
Product: C=C(C)NS.NC(O)/C=C\Cl
Barrier: 61.5 ± 0.8 kcal/mol
Reaction energy: 28.6 ± 0.8 kcal/mol

Reactant: C=C(C[C@H](Cl)C[C@@H](N)O)NS
Product: C=C(CC(Cl)/C=C\N)NS.O
Barrier: 64.3 ± 0.8 kcal/mol
Reaction energy: 13.9 ± 0.8 kcal/mol

Reactant: C=C(C[C@H](Cl)C[C@@H](N)O)NS
Product: O[C@H]1C[C@@H](Cl)C[C@H](NS)CN1
Barrier: 69.7 ± 0.8 kcal/mol
Reaction energy: -6.7 ± 0.8 kcal/mol

Reactant: C=C(C[C@H](Cl)C[C@@H](N)O)NS
Product: C=C(CC(C)Cl)NS.NC=O
Barrier: 77.8 ± 0.8 kcal/mol
Reaction energy: 0.4 ± 0.8 kcal/mol

Reactant: C=C(C[C@H](Cl)C[C@@H](N)O)NS
Product: N[C@@H]1C[C@@H](Cl)C[C@@H](NS)CO1
Barrier: 82.3 ± 0.8 kcal/mol
Reaction energy: -0.9 ± 0.8 kcal/mol